Computed reactant, transition state and product (electronic energies, gas phase; machine-learned potential, ±6 kJ/mol)

CC(N=O)Oc1ccccc1 → C/C=N/OC1C=CC=CC1=O ([3,3] sigmatropic shift)

Reactant (Å):
C -0.5 -3.2 0.4
C 0.1 -1.8 0.5
N 1.6 -1.9 0.2
O 2.2 -2.2 1.2
O -0.5 -1.0 -0.4
C -0.3 0.4 -0.4
C 0.6 1.0 0.5
C 0.7 2.4 0.4
C 0.0 3.1 -0.5
C -0.8 2.5 -1.4
C -1.0 1.1 -1.3
H -0.0 -3.8 1.2
H -1.5 -3.1 0.6
H -0.3 -3.6 -0.6
H 0.0 -1.4 1.5
H 1.2 0.4 1.2
H 1.4 2.8 1.1
H 0.2 4.2 -0.5
H -1.4 3.1 -2.1
H -1.7 0.6 -2.0

Transition state (Å), 182 kJ/mol above it:
C -0.4 -3.4 0.1
C 0.3 -2.1 0.5
N 1.1 -1.4 -0.3
O 1.6 -0.4 0.3
O -1.3 -0.7 0.4
C -0.8 0.5 0.1
C 0.2 1.0 1.0
C 0.8 2.3 0.7
C 0.5 2.9 -0.5
C -0.3 2.3 -1.4
C -0.9 1.1 -1.2
H 0.1 -4.2 0.6
H -1.4 -3.3 0.3
H -0.2 -3.5 -1.0
H 0.3 -1.9 1.6
H 0.2 0.6 2.0
H 1.4 2.7 1.5
H 1.0 3.8 -0.7
H -0.5 2.8 -2.4
H -1.6 0.6 -1.9

Product (Å), at 36 kJ/mol:
C 0.3 -3.6 1.9
C 0.7 -2.3 1.2
N -0.1 -1.3 1.2
O 0.5 -0.2 0.6
O -1.0 -0.7 -1.7
C -0.7 0.4 -1.4
C -0.5 0.7 0.1
C -0.0 2.1 0.4
C 0.2 3.0 -0.6
C -0.0 2.7 -2.0
C -0.5 1.4 -2.4
H 0.3 -4.4 1.1
H 1.0 -3.9 2.6
H -0.7 -3.5 2.3
H 1.7 -2.2 0.8
H -1.4 0.5 0.6
H 0.1 2.3 1.4
H 0.5 4.0 -0.3
H 0.2 3.4 -2.7
H -0.6 1.2 -3.4

Bond lengths, start to saddle to product (Å; atoms in order): C2–O5 1.39, 2.17, 3.76; O4–C7 3.62, 2.20, 1.42